Easiest reactions found, calculated (electronic energies, gas phase; products apart; closed-shell steps only; from a machine-learned potential)

reaction, reaction energy, barrier (kcal/mol)
C/C=C(\O)C(=N)CN >> CCC1(O)NCC1=N  10.4 ± 0.6  65.7 ± 2.1
C/C=C(\O)C(=N)CN >> C=N.CCC(O)=C=N  46.5 ± 0.6  69.6 ± 0.6
C/C=C(\O)C(=N)CN >> CCC(=O)C(=N)CN  -7.0 ± 0.6  73.0 ± 0.6
C/C=C(\O)C(=N)CN >> C=C/C(O)=C(\N)CN  7.4 ± 0.6  77.9 ± 0.6
O=COC1CC=C=CS1 >> C#CC=C.O=COC=S  20.4 ± 0.6  38.3 ± 0.7
O=COC1CC=C=CS1 >> C1=CC=CSC=1.O=CO  7.8 ± 0.6  44.2 ± 0.6
O=COC1CC=C=CS1 >> O=C/[O+]=C\CC=C=C[S-]  45.2 ± 2.1  50.7 ± 2.1
O=COC1CC=C=CS1 >> C#C/C=C\C(S)OC=O  -2.2 ± 0.6  52.0 ± 2.1
O=COC1CC=C=CS1 >> C#CCCC(=S)OC=O  -3.7 ± 0.6  54.6 ± 0.7
O=COC1CC=C=CS1 >> C=C=CCC(=S)OC=O  -4.4 ± 0.6  64.2 ± 0.7
O=COC1CC=C=CS1 >> C1=CC2OCOC1=CS2  21.4 ± 0.7  73.2 ± 0.6
CO[C@@H](C)[C@@H](C)NO >> COC(C)C(C)=N.O  -28.9 ± 0.6  59.7 ± 0.6
CO[C@@H](C)[C@@H](C)NO >> C=CC(C)NO.CO  19.0 ± 0.6  71.9 ± 0.6
CO[C@@H](C)[C@@H](C)NO >> C.COC(C)/C=N/O  7.6 ± 0.6  90.7 ± 2.1
C/C(=C/O)C1(C)CCCN1C >> C.C/C(C=O)=C1/CCCN1C  5.7 ± 0.8  57.7 ± 0.8
C/C(=C/O)C1(C)CCCN1C >> C=NCCC/C(C)=C(\C)CO  19.5 ± 0.8  70.5 ± 0.8
C/C(=C/O)C1(C)CCCN1C >> C/C=C/O.CC1=CCCN1C  24.5 ± 0.8  88.8 ± 2.1
C/C(=C/O)C1(C)CCCN1C >> C=NC(C)(CCC)/C(C)=C\O  15.2 ± 0.8  95.4 ± 2.1
C=C(S)CC(C)(C)O >> C=C(C)S.CC(C)=O  10.3 ± 0.6  41.4 ± 0.6
C=C(S)CC(C)(C)O >> CC(=S)CC(C)(C)O  -4.6 ± 0.6  53.7 ± 0.6
C=C(S)CC(C)(C)O >> C=C(S)C=C(C)C.O  13.5 ± 0.6  69.4 ± 0.6
C=C(S)CC(C)(C)O >> C=C(C)CC(=C)S.O  14.6 ± 0.6  70.9 ± 0.6
C=C(S)CC(C)(C)O >> C=C=S.CC(C)(C)O  24.3 ± 0.6  81.0 ± 0.6
C=C(S)CC(C)(C)O >> C.C=C(S)CC(C)=O  8.5 ± 0.6  86.2 ± 0.6
C=C(SCN=N)C(C)=O >> C=NNCC(=S)C(C)=O  -2.9 ± 0.6  20.9 ± 0.6
C=C(SCN=N)C(C)=O >> C=C([SH+][CH2-])C(C)=O.N#N  4.4 ± 0.6  26.1 ± 0.6
C=C(SCN=N)C(C)=O >> C=C=C(C)O.N=NC=S  47.5 ± 0.6  56.0 ± 0.6
C=C(SCN=N)C(C)=O >> C=C1SC=NNOC1C  25.7 ± 0.6  68.5 ± 0.7
C=C(SCN=N)C(C)=O >> C=C(O)C(=C)SCN=N  9.2 ± 0.6  69.2 ± 0.6
C/N=N\COC(N)F >> C/N=N\COC=N.F  11.9 ± 0.6  40.4 ± 0.6
C/N=N\COC(N)F >> F.NC=O.[CH]/N=N/C  32.8 ± 0.6  46.5 ± 0.6
C/N=N\COC(N)F >> C=NNC.NC(=O)F  -19.6 ± 0.6  56.8 ± 0.6
C/N=N\COC(N)F >> C/N=N\CO.N=CF  18.6 ± 0.6  62.2 ± 0.6
C/N=N\COC(N)F >> C=NN=C.NC(O)F  2.5 ± 0.6  64.5 ± 0.6
C/N=N\COC(N)F >> C=N/N=C\OC(N)F.[H][H]  19.1 ± 0.6  65.2 ± 0.6
[BH3-]/[NH+]=C(/C)C(C)(C)C >> BNC(C)C(C)(C)C  -29.1 ± 0.6  23.4 ± 0.6
[BH3-]/[NH+]=C(/C)C(C)(C)C >> BNC(C)=C(C)C.C  -11.9 ± 0.6  67.8 ± 0.6
[BH3-]/[NH+]=C(/C)C(C)(C)C >> [BH3-][NH2+]C(=C)C(C)(C)C  7.7 ± 0.6  83.8 ± 0.6
[BH3-]/[NH+]=C(/C)C(C)(C)C >> C.[BH3-][N+]#CC(C)(C)C  11.6 ± 0.6  103.4 ± 0.6